Isomers by computed energy, eV (gas phase, no zero-point energy; best shapes found)

CCC(=C=O)/C=N/O < C=C(CC)C(=O)N=O < CCC(=C=O)CN=O
0.00, 0.71 ± 0.09, 0.86 ± 0.02

---

C[C@@H]1S[C@@H]1[C@@H](C)F < C/C(F)=C/C(C)S < C/C=C(/S)C(C)F ≈ C/C(S)=C\C(C)F < C=C[C@H](S)[C@@H](C)F
0.00, 0.16 ± 0.02, 0.18 ± 0.02, 0.18 ± 0.02, 0.30 ± 0.02

---

C=CBNN=C(C)C < C=CBNNC(=C)C < CC1(C)CC2BNN21 < C/C=[BH-]\N=[N+]=C(C)C
0.00, 0.45 ± 0.02, 1.12 ± 0.02, 2.00 ± 0.02

---

CS(=O)C1CCCCO1 < C=CCCOCS(C)=O < CC1CCO[CH-][S+](C)O1 < C=CCCOC[S+]([CH2-])O < C=CCCO[CH-][S+](C)O
0.00, 1.10 ± 0.03, 1.92 ± 0.03, 2.34 ± 0.03, 2.42 ± 0.03